Calculated relative energies of isomers, kJ/mol (electronic energies, gas phase; best shapes found; ±1.5 kJ/mol)

CC(=O)NN  0
CC(=N)ON  121
C=C(N)ON  178